Calculated relative energies of isomers, kcal/mol (gas phase, no zero-point energy; best shapes found; from a machine-learned potential, ±0.6 kcal/mol)

isomer,energy
FC1OC=C2PC[C]N21,0
C#CN1C(=P)COC1F,3
C#CN1C(P)=COC1F,7

---

isomer,energy
CCCC1(C)CCCP1Br,0
C[C@H]1CCC[C@](C)(PBr)C1,1
C=CCC(C)(CCC)PBr,24
CCC[C@@]1(PBr)C[C@H](C)C1,25

---

isomer,energy
O=C1C[C@H]2C=CC[C@H]2O1,0
O=C1C[C@H]2CC=C[C@H]2O1,1
O=C(O)CC1=CC=CC1,5
O=C(O)CC1C=CC=C1,7
O=C1C[C@H]2[C@@H](O)C=C[C@@H]12,32
C=C(O)OC1C=CC=C1,45
O[C@]12C[C@H]3[C@H](C=C[C@H]31)O2,46

---

isomer,energy
C1=C[C@H]2C[C@@H]1CS2,0
CSC1=CC=CC1,5
C1=C[C@H]2SC[C@H]2C1,7
CSC1C=CC=C1,8

---

isomer,energy
N[C@H]1C[C@H](C=O)CP1,0
N[C@H]1C[C@@H](C=O)CP1,1
C=C1C[C@H](P)N[C@@H]1O,15
C=C(C=O)CC(N)P,18

---

isomer,energy
CC#CC1=CSCN1C,0
C=C=C=C1CSCN1C,10
C=NCS/C=C/C#CC,15
CC#CC1C=[S+][CH-]N1C,40
C=C=[C-]C1=CSC[NH+]1C,55